Substituent effects on [R]CC(=O)Cl with formonitrile oxide, computed (gas phase, no zero-point energy; relative to separate molecules; lowest routes found; ±3 kJ/mol)

R = acetoxy: C#[N+][O-].CC(=O)OCC(=O)Cl → CC(=O)OCC(=O)O/N=C\Cl

| R | barrier (kJ/mol) | reaction energy (kJ/mol) |
|---|---|---|
| 4-fluorophenyl | 101 | -127 |
| cyclobutyl | 102 | -125 |
| 2-hydroxyethyl | 103 | -127 |
| methyl | 104 | -127 |
| methylsulfinyl | 105 | -132 |
| trimethylsilyl | 105 | -128 |
| cyanomethyl | 105 | -132 |
| H | 105 | -129 |
| fluoromethyl | 105 | -131 |
| acetamido | 107 | -131 |
| 2-oxopropyl | 110 | -129 |
| phenoxy | 114 | -127 |
| acetoxy | 117 | -127 |
| dihydroxyboryl | 125 | -122 |